Calculated reactions, lowest barriers found (electronic energies, gas phase; reactants and products apart; closed-shell steps only; machine-learned potential)

reactant: CO[C@@H]1C[C@H](S)[C@@H](F)CS1
product: COC1CC(S)=CCS1.F
barrier: 275 ± 3 kJ/mol
reaction energy: +48 ± 3 kJ/mol

reactant: CO[C@@H]1C[C@H](S)[C@@H](F)CS1
product: CO/C=C/[C@H](S)[C@@H](F)CS
barrier: 277 ± 3 kJ/mol
reaction energy: +85 ± 3 kJ/mol

reactant: CO[C@@H]1C[C@H](S)[C@@H](F)CS1
product: COCC[C@H](S)[C@@H](F)C=S
barrier: 284 ± 3 kJ/mol
reaction energy: +98 ± 3 kJ/mol

reactant: CO[C@@H]1C[C@H](S)[C@@H](F)CS1
product: CO[C@H](C)SC[C@H](F)C=S
barrier: 435 ± 3 kJ/mol
reaction energy: +92 ± 3 kJ/mol

* * *

reactant: C=COCON.CP/N=C(/C)N
product: C/C(N)=N/PCC(C)OCON
barrier: 307 ± 9 kJ/mol
reaction energy: -100 ± 4 kJ/mol

* * *

reactant: CB(C#N)C1CC1
product: C=CCB(C)C#N
barrier: 139 ± 2 kJ/mol
reaction energy: -1 ± 2 kJ/mol

reactant: CB(C#N)C1CC1
product: C[B-]1=CCC[N+]#C1
barrier: 304 ± 9 kJ/mol
reaction energy: +169 ± 2 kJ/mol

* * *

reactant: C=N[C@@H](O)S[C@H](C)SC
product: C/N=C/O.CSC(C)=S
barrier: 134 ± 3 kJ/mol
reaction energy: -9 ± 3 kJ/mol

reactant: C=N[C@@H](O)S[C@H](C)SC
product: C/N=C\O.CSC(C)=S
barrier: 147 ± 3 kJ/mol
reaction energy: +6 ± 3 kJ/mol

reactant: C=N[C@@H](O)S[C@H](C)SC
product: C=NC=O.CSC(C)S
barrier: 200 ± 3 kJ/mol
reaction energy: +42 ± 3 kJ/mol